Calculated reaction energies (gas phase, no zero-point energy; products apart, ions in contact; machine-learned potential)

reaction, reaction energy (kcal/mol)
CC(C)C[OH2+]>>CCC(C)[OH2+]  -5.3 ± 0.2
CC(C)C[OH2+]>>C[C+](C)C.O  -4.5 ± 0.2
CC(C)C[OH2+]>>C[CH+]CC.O  9.6 ± 0.2
CC(C)C[OH2+]>>C.C[CH+]CO  35.7 ± 0.2
CC(C)C[OH2+]>>CC(C)C=[OH+].[H][H]  20.0 ± 0.2
C=C[C@@](C)(SC)[C@H](S)OOO>>C=C[C@@](C)(SC)[C@@H](O)[S-].O=[OH+]  -3.8 ± 2.1
C=C(N)/C(C)=N/CO>>CC1=C(N)CN1CO  20.5 ± 0.6
C=C(N)/C(C)=N/CO>>C=NC(=C)C(=C)N.O  18.9 ± 0.6
C=C(N)/C(C)=N/CO>>C=C([N-]CO)C(C)=[NH2+]  28.2 ± 0.6
C=C(N)/C(C)=N/CO>>CC(=N)/C(C)=N/CO  -2.7 ± 0.6
C=C(N)/C(C)=N/CO>>C/C(N)=C(C)/N=C/O  -11.7 ± 0.6